Computed reactions, easiest found (gas phase, no zero-point energy; products apart; ±0.7 kcal/mol)

**CN1CC([C@H](O)S)=C[C@H]1F**

| product | barrier (kcal/mol) | reaction energy (kcal/mol) |
|---|---|---|
| Cn1ccc(C(O)S)c1.F | 36 | -7 |
| CN1CC(C=O)=CC1F.S | 44 | 9 |
| CN1CC(C=S)=CC1F.O | 44 | 9 |